Lowest calculated barriers found (gas phase, no zero-point energy; products apart; closed-shell steps only; machine-learned potential)

reaction, barrier, reaction energy (kcal/mol)
C/C(O)=C1/OCSC(Cl)O1 >> C.O=C=C1OCSC(Cl)O1  106 ± 1  34 ± 1
C[C@@H]1[C@H](CS)C[C@H]1C >> C/C=C/C.C=CCS  68 ± 2  21 ± 1
C[C@@H]1[C@H](CS)C[C@H]1C >> CC(C)[C@H](C)[C@@H]1CS1  70 ± 1  -7 ± 1
C[C@@H]1[C@H](CS)C[C@H]1C >> C=C1C[C@@H](C)[C@@H]1C.S  74 ± 1  20 ± 1
C[C@@H](ON=O)[C@H](O)CO >> C[C@@H](O)[C@H](O)CON=O  39 ± 1  2 ± 1
C[C@@H](ON=O)[C@H](O)CO >> C[C@@H](O)[C@@H](CO)ON=O  39 ± 1  3 ± 1
C[C@@H](ON=O)[C@H](O)CO >> CC(=O)C(O)CO.N=O  40 ± 1  6 ± 2
C[C@@H](ON=O)[C@H](O)CO >> C=CC(O)CO.O=NO  56 ± 1  20 ± 1
C[C@@H](ON=O)[C@H](O)CO >> C/C=C(/O)CO.O=NO  71 ± 1  16 ± 1